Computed reactant, transition state and product (gas phase, electronic energies; ±0.6 kcal/mol)

C=C(C)COC(=S)CCl → C=C(C)CSC(=O)CCl ([3,3] sigmatropic shift)

Reactant (Å):
C 2.143 0.996 1.721
C 1.504 -0.111 0.927
S 1.350 -1.628 1.496
O 1.141 0.348 -0.263
C 0.378 -0.510 -1.141
Cl 0.934 2.250 2.112
C -1.084 -0.423 -0.821
C -1.681 0.951 -0.820
C -1.781 -1.532 -0.578
H 2.920 1.477 1.131
H 2.537 0.612 2.652
H 0.750 -1.528 -1.064
H 0.584 -0.105 -2.130
H -1.482 1.460 -1.765
H -1.242 1.560 -0.030
H -2.757 0.907 -0.668
H -1.303 -2.501 -0.555
H -2.845 -1.492 -0.387

Transition state (Å), 30.8 kcal/mol above it:
C 1.872 0.952 1.700
C 1.366 -0.126 0.762
S 0.617 -1.475 1.445
O 1.575 0.066 -0.468
C 0.174 -0.280 -1.717
Cl 1.004 2.493 1.454
C -0.982 -0.410 -0.942
C -1.743 0.805 -0.502
C -1.124 -1.625 -0.312
H 2.920 1.149 1.490
H 1.732 0.651 2.732
H 0.646 -1.171 -2.102
H 0.375 0.635 -2.253
H -1.961 1.456 -1.348
H -1.166 1.383 0.222
H -2.686 0.524 -0.035
H -0.620 -2.495 -0.699
H -1.930 -1.800 0.388

Product (Å), at -12.0 kcal/mol:
C 2.466 0.761 1.978
C 1.652 -0.025 0.964
S -0.002 -0.356 1.485
O 2.131 -0.407 -0.075
C -0.406 -0.088 -2.183
Cl 1.848 2.421 2.130
C -1.089 -0.254 -1.049
C -2.358 0.480 -0.740
C -0.599 -1.211 -0.003
H 3.492 0.809 1.629
H 2.408 0.299 2.959
H 0.517 -0.618 -2.362
H -0.755 0.595 -2.946
H -2.621 1.163 -1.545
H -2.254 1.057 0.180
H -3.183 -0.217 -0.592
H 0.220 -1.823 -0.368
H -1.402 -1.855 0.354

Bond lengths, start to saddle to product (Å; atoms in order): O4–C5 1.45, 1.91, 3.31; S3–C9 3.76, 2.48, 1.82